Loss of water, calculated (electronic energies, gas phase; products apart, ions in contact; closed-shell steps only)

reaction energy in kcal/mol
CC1=CCNC(O)C1=S → CC1=CCN=CC1=S.O: +5.7 ± 0.6
[NH3+]CCO → C1C[NH2+]1.O: +11.9 ± 0.3
CC/C(Cl)=C(/C(C)O)N(C)O → C/C=C(Cl)/C(=N/C)C(C)O.O: -21.8 ± 0.8
COC(O)CC(=N)F → CO/C=C/C(=N)F.O: +18.2 ± 0.6
CNCC(=N)O → CNC=C=N.O: +39.4 ± 0.4
CC[C@H](Cl)[C@@](C)(O)S → CCC(Cl)C(C)=S.O: +11.7 ± 0.6